[1,5] shift of a group, calculated barrier and reaction energy (electronic energies, gas phase; closed-shell steps only; machine-learned potential)

(barrier, reaction energy; eV)
C=C1C=C[C@@H](O)C[C@@H]1O → OCC1=CC=CCC1O: 3.58 ± 0.02, 0.04 ± 0.02
CN/C(Cl)=C(/C)C=N → CN/C=C(/C)C(=N)Cl: 3.07 ± 0.02, -0.29 ± 0.02
C=C(N)N=C=C(C)S → CC#C/N=C(/N)CS: 2.23 ± 0.02, -0.12 ± 0.02
CC(C)=C/C(F)=C/CN → C=C/C(F)=C\C(C)(C)N: 3.30 ± 0.03, 0.02 ± 0.03
C#C/C(C)=C(/Br)OCN → CC(=C=CCN)C(=O)Br: 1.42 ± 0.03, -1.09 ± 0.03
O=c1ccos1 → O=C/C=C1/OS1: 1.96 ± 0.02, 1.91 ± 0.02
CC1=CC(F)=C=C(N)CC1 → CC1(N)C=C(F)C#CCC1: 2.90 ± 0.03, 0.83 ± 0.03
C=C/C(C)=C(\Br)CN → C=C(Br)/C(C)=C\CN: 3.23 ± 0.03, 0.12 ± 0.02
C=C/C=C(/C)C(=O)OC → COC/C=C\C(C)=C=O: 2.13 ± 0.02, 1.30 ± 0.02
CCC(C)/C(C)=C(/O)N=C=S → CC/C=C(C)/C(O)=N\C(C)=S: 2.92 ± 0.03, 0.11 ± 0.03
CS/C=C(\C=O)C(C)(C)O → CO/C=C(\C=S)C(C)(C)O: 3.08 ± 0.03, 0.69 ± 0.03
CC(=N)C1C=CC=N1 → CC(=N)n1cccc1: 1.47 ± 0.02, -0.75 ± 0.02